Calculated reactions, lowest barriers found (gas phase, electronic energies; reactants and products apart; closed-shell steps only)

From [N-]=[N+]=N.[N-]=[N+]=NCc1ccc(N)cc1
  [N-]=[N+]=NC[C@@]12C=CC(N)=C[C@@H]1NN=N2   barrier 35.7 ± 1.0 kcal/mol; energy change +6.2 ± 1.0 kcal/mol  ([3+2] cycloaddition)
  [N-]=[N+]=NC[C@@]12C=CC(N)=C[C@@H]1N=NN2   barrier 37.0 ± 1.0 kcal/mol; energy change +7.2 ± 1.0 kcal/mol  ([3+2] cycloaddition)
  [N-]=[N+]=NCC1=CC=C(N)CC1N=[N+]=[N-]   barrier 37.2 ± 1.0 kcal/mol; energy change +12.1 ± 1.0 kcal/mol  (addition)
  [N-]=[N+]=NCC1=C[C@@H]2N=NN[C@]2(N)C=C1   barrier 41.4 ± 1.0 kcal/mol; energy change +8.8 ± 1.0 kcal/mol  ([3+2] cycloaddition)

From FC(F)(F)OCS.c1cc[nH]c1
  FC(F)(F)OCSC1C=CCN1   barrier 32.0 ± 0.8 kcal/mol; energy change +2.6 ± 0.8 kcal/mol  (addition)
  FC(F)(F)O[C@@H](S)[C@H]1C=CCN1   barrier 62.1 ± 0.8 kcal/mol; energy change +0.8 ± 0.8 kcal/mol  (addition)

From O=P(O)(O)O.[N-]=[N+]=NCC(N)=O
  N#N.NC(=O)CNOP(=O)(O)O   barrier 36.0 ± 0.8 kcal/mol; energy change -29.6 ± 0.8 kcal/mol

From CC(C)S.CCCBOC
  CCC.CCCB(S)OC   barrier 66.0 ± 0.7 kcal/mol; energy change -27.4 ± 0.7 kcal/mol

From C=CO.CC(=O)CS
  CC(O)(CS)CC=O   barrier 15.7 ± 0.6 kcal/mol; energy change -22.5 ± 0.6 kcal/mol  (addition)
  C/C(=C/S)OC(C)O   barrier 36.3 ± 0.6 kcal/mol; energy change -11.1 ± 0.6 kcal/mol  (addition)
  C/C(=C/S)OCCO   barrier 45.2 ± 0.6 kcal/mol; energy change -2.1 ± 0.6 kcal/mol  (addition)
  CC(CS)OCC=O   barrier 51.2 ± 0.6 kcal/mol; energy change -5.7 ± 0.6 kcal/mol  (addition)
  C=C(CS)OCCO   barrier 51.5 ± 0.6 kcal/mol; energy change -1.4 ± 0.6 kcal/mol  (addition)

From CC(=O)CS.CNC
  CN(C)C(C)(O)CS   barrier 24.6 ± 0.6 kcal/mol; energy change -11.5 ± 0.6 kcal/mol  (addition)
  C.CN(C)C(=O)CS   barrier 60.1 ± 0.6 kcal/mol; energy change -16.2 ± 0.6 kcal/mol
  CC(=O)CN(C)C.S   barrier 61.6 ± 0.6 kcal/mol; energy change +0.2 ± 0.6 kcal/mol
  CNCC(C)(O)CS   barrier 74.3 ± 0.6 kcal/mol; energy change -15.7 ± 0.6 kcal/mol  (addition)
  CC=O.CN(C)CS   barrier 90.9 ± 2.1 kcal/mol; energy change +6.5 ± 0.6 kcal/mol